Computed reactions, easiest found (gas phase, electronic energies; products apart; from a machine-learned potential)

Start: C=C(C=S)C(N)O

| product | barrier (kcal/mol) | reaction energy (kcal/mol) | kind |
|---|---|---|---|
| C=C(C=O)C=S.N | 39.2 ± 0.5 | 11.6 ± 0.5 | loss of ammonia |
| C=C=CS.NC=O | 41.9 ± 0.5 | 19.0 ± 0.5 |  |
| C=C(C=N)C=S.O | 57.4 ± 0.5 | 13.2 ± 0.5 | loss of water |
| C[C@@]1(C=S)O[C@@H]1N | 73.0 ± 0.6 | 12.3 ± 0.5 |  |

Start: CCC#CCSCS

| product | barrier (kcal/mol) | reaction energy (kcal/mol) | kind |
|---|---|---|---|
| C=C=CCC.S=CS | 42.7 ± 0.6 | 17.2 ± 0.6 |  |
| C=S.CCC#CCS | 43.3 ± 0.6 | 27.1 ± 0.6 |  |
| CCC#CC[SH+]C[S-] | 46.0 ± 0.6 | 42.2 ± 0.6 | [1,3] hydrogen shift |
| C=C=C(S)CC.C=S | 50.8 ± 0.6 | 26.5 ± 0.6 |  |
| CCC1=CCSCS1 | 58.6 ± 2.1 | -32.0 ± 0.6 |  |
| CC/C=C1\CSCS1 | 60.0 ± 0.6 | -30.3 ± 0.6 |  |

Start: C/C(O)=N/C(=C/N)C(S)Br

| product | barrier (kcal/mol) | reaction energy (kcal/mol) | kind |
|---|---|---|---|
| CC(=O)/N=C(\CN)C(S)Br | 31.7 ± 0.7 | -2.1 ± 0.7 | [1,5] hydrogen shift |
| CC(=O)N1[C@@H]([C@@H](S)Br)[C@H]1N | 32.3 ± 0.7 | 8.4 ± 0.7 |  |
| C/C(O)=N/[C@@H](C=N)[C@@H](S)Br | 40.7 ± 0.7 | 2.5 ± 0.7 |  |
| C[C@@]1(O)N=C([C@H](S)Br)[C@@H]1N | 43.0 ± 0.7 | 13.6 ± 0.7 | ring closure (ring of 4) |
| C/C(O)=N/C(C=N)=C/Br.S | 45.2 ± 0.8 | 16.0 ± 0.7 | loss of hydrogen sulfide |